Calculated reactions (gas phase, electronic energies; products apart; ±1.5 kJ/mol)

FC1=C[CH2:1][NH:2]1>>FC(C=[CH2:1])=[NH:2]
broken C1–N2
Ea = 117 kJ/mol, reaction energy -117 kJ/mol

FC1=[CH:1][CH2:2]N1>>FC1=[NH+][CH-:2][CH2:1]1
broken C2–H3; formed C1–H3
Ea = 256 kJ/mol, reaction energy 139 kJ/mol

F[C:1]1=[CH:2]C[NH:3]1>>F[C@H:1]1[C@@H:2]2C[N:3]12
broken N3–H4; formed C1–H4, C2–N3
Ea = 313 kJ/mol, reaction energy 55 kJ/mol

C1=[C:2]([F:1])[NH:4][CH2:3]1>>C([C:2]#[N:4])=[CH2:3].[FH:1]
broken F1–C2, C3–N4, N4–H5; formed F1–H5
Ea = 400 kJ/mol, reaction energy -95 kJ/mol